Retro-[4+2] cycloaddition: 10 computed examples (gas phase, electronic energies; closed-shell steps only; ±0.6 kcal/mol)

(barrier; kcal/mol)
- CC1=C(Cl)ON(C)CC1 → C=C(C)C(=O)Cl.C=NC: 18.8
- CCC1CONC=C1O → C=O.CC/C=C(/O)C=N: 23.6
- O/N=C1\C=C[SiH2]N=N1 → N#N.ON=C=CC=[SiH2]: 23.7
- NC1=C=CC(CF)CC1 → C#CC(=C)N.C=CCF: 52.2
- CC1(CCO)CC=C=NO1 → C#CN=O.C=C(C)CCO: 53.4
- C#CN1CC=CSC1=C → C#CN=C=C.C=CC=S: 55.3
- CCC12CPCC(C)=C1C2 → C=C(C)C1=C(CC)C1.C=P: 60.8
- CC[C@@H]1CON=C([C@H](C)Br)C1 → C=C(N=O)C(C)Br.C=CCC: 68.2
- COC1=NOCCC1 → C=C.C=C(N=O)OC: 69.2
- C=C1C=NC(C)(CC)OC1 → C=C=C/N=C(\C)CC.C=O: 75.5